Substitution at carbon: 10 computed examples (gas phase, no zero-point energy; relative to the pair in contact; products in contact; closed-shell steps only)

(barrier, reaction energy; kJ/mol)
N#CCOC(F)(F)F.[Br-] | FC(F)(F)OCBr.[C-]#N | 208 ± 3 | +166 ± 3
N#CC[N+](=O)[O-].[Br-] | N#CCBr.O=N[O-] | 112 ± 3 | +72 ± 3
C=C[O-].N#CCCl | C=COCCl.[C-]#N | 196 ± 2 | +48 ± 2
CCC#N.[CH2-]C#N | CCCC#N.[C-]#N | 160 ± 2 | -81 ± 2
CC(C)CC#N.C[O-] | COC(C)C.[CH2-]C#N | 324 ± 2 | +49 ± 2
C=C(C)CC#N.[Br-] | C=C(C)CBr.[C-]#N | 219 ± 2 | +185 ± 3
CS(=O)(=O)CC#N.[Br-] | CBr.N#CCS(=O)[O-] | 160 ± 2 | +98 ± 3
C[S-].N#CCCl | CSCC#N.[Cl-] | 13 ± 2 | -152 ± 2
C[O-].N#CCc1ccc(N)cc1 | COCc1ccc(N)cc1.[C-]#N | 156 ± 4 | -21 ± 4
C=C[O-].N#CCCF | N#CCCCC=O.[F-] | 242 ± 2 | -85 ± 2